Isomers, calculated energies in kJ/mol (gas phase, no zero-point energy; best shapes found)

| isomer | energy |
|---|---|
| CC(=S)C(C)=C=CO | 0 |
| C=C(C#CCO)SC | 50 ± 2 |
| CSC(C)=C=C=CO | 51 ± 2 |
| C/[S+]=C(/C)C=C=C[O-] | 155 ± 9 |
| C/[S+]=C(\C)C=C=C[O-] | 155 ± 9 |